Calculated relative energies of isomers, kcal/mol (gas phase, electronic energies; best shapes found)

C/C=C1/CC(C)(O)C(C)(C)S1 < C=C(O)C(C)(C)S/C(C)=C\C ≈ C=C(C)C(C)(O)CC(=S)CC < CC=C=CC(C)(O)C(C)(C)S
0, 22 ± 1, 22 ± 1, 35 ± 1

---

C=C/C(C)=C/C(=N)NC < C=C/C(C)=C\C(N)=N\C ≈ C=C/C(C)=C/C(N)=N/C < CN/C(N)=C1/CC=C1C < C=CC(C)=C=C(N)NC < CNC(=N)C1=C(C)C1C < C=C/C(C)=C/[C-](N)[NH+]=C < C=CC(C)=C=C([NH-])[NH2+]C < CNC1=[C-]C(C)=CC[NH2+]1 < C=CC(C)=C=C([NH3+])[N-]C
0, 2 ± 1, 2 ± 1, 20 ± 1, 25 ± 1, 29 ± 1, 34 ± 1, 62 ± 1, 65 ± 1, 66 ± 1

---

BSC(=S)N(C)CO < BS/C(=N\CO)SC < [BH3-]/[S+]=C(\N=C\O)SC
0, 5 ± 1, 17 ± 1

---

C=N/C=C(\C)OC < CN=C=C(C)OC < C=[O+][C-](C)/C=N/C < C=[O+][C-](C)/C=N\C
0, 16 ± 1, 38 ± 2, 49 ± 1

---

B[N+]#[C-] < B1C=N1 < B#[N+][CH2-]
0, 10 ± 1, 44 ± 1

---

CC1(C)CC(=O)N=CO1 < C=C(C)C/C(O)=N\C=O < C[C@]12C[C@](O)(C1)N=CO2 < CC1(OC=N)CC(=O)C1
0, 14 ± 1, 20 ± 1, 27 ± 1